Calculated reaction path (gas phase, no zero-point energy; from a machine-learned potential, ±3 kJ/mol)

CC#CCO[Si](C)=O → CC#C[C@@H]1O[Si@]1(C)O

Start (Å)
C -1.411 3.135 1.407
C -1.289 1.907 0.629
C -1.189 0.898 -0.023
C -1.086 -0.310 -0.834
O -0.081 -1.193 -0.310
Si 1.307 -1.477 -1.078
C 2.267 -2.661 -0.051
O 1.689 -0.889 -2.420
H -1.245 2.939 2.464
H -2.409 3.556 1.293
H -0.688 3.876 1.076
H -0.846 -0.049 -1.865
H -2.026 -0.856 -0.818
H 2.081 -2.498 1.008
H 3.329 -2.571 -0.268
H 1.953 -3.677 -0.295

Saddle point (Å), 227 kJ/mol above the start
C -1.458 3.213 1.242
C -1.321 1.934 0.554
C -1.236 0.863 -0.011
C -1.067 -0.348 -0.745
O -0.338 -1.388 0.235
Si 0.948 -1.515 -0.656
C 2.252 -2.661 -0.086
O 1.243 -0.764 -2.020
H -1.310 3.090 2.314
H -2.456 3.623 1.092
H -0.735 3.946 0.884
H 0.320 -0.290 -2.018
H -2.008 -0.848 -0.952
H 2.302 -2.662 1.001
H 3.216 -2.391 -0.509
H 2.003 -3.672 -0.411

Product (Å), 7 kJ/mol from the start
C -1.921 3.120 -0.142
C -1.479 1.731 -0.064
C -1.146 0.572 0.017
C -0.690 -0.788 0.096
O 0.017 -1.106 1.420
Si 1.077 -1.171 0.175
C 1.877 -2.766 -0.246
O 2.179 0.008 0.015
H -1.898 3.581 0.844
H -2.942 3.175 -0.515
H -1.283 3.701 -0.805
H 1.873 0.897 0.203
H -1.450 -1.533 -0.111
H 2.632 -3.007 0.503
H 2.366 -2.715 -1.216
H 1.139 -3.566 -0.259

Changing bonds at start, saddle and product (Å; atoms numbered as listed): C4–H12 1.09, 1.88, 3.07; C4–Si6 2.67, 2.33, 1.81; O8–H12 2.73, 1.04, 0.96


COc1ccc(/C=N/O)cc1 → COc1ccc(/C=[NH+]/[O-])cc1 ([1,2] hydrogen shift)

Start (Å)
C 1.557 -0.019 2.295
N 1.074 0.653 3.266
O 1.925 0.579 4.378
C 0.863 -0.110 1.013
C 1.437 -0.856 -0.020
C 0.815 -0.972 -1.250
C -0.408 -0.339 -1.470
O -0.948 -0.510 -2.704
C -2.192 0.115 -2.954
C -0.996 0.411 -0.451
C -0.359 0.521 0.778
H 2.503 -0.542 2.415
H 1.463 1.109 5.030
H 2.384 -1.352 0.146
H 1.253 -1.548 -2.051
H -2.115 1.199 -2.854
H -2.453 -0.137 -3.975
H -2.963 -0.258 -2.279
H -1.942 0.907 -0.601
H -0.813 1.100 1.569

Saddle point (Å), 238 kJ/mol above the start
C 1.624 -0.153 2.304
N 1.305 0.623 3.269
O 2.020 0.684 4.473
C 0.895 -0.209 1.047
C 1.455 -0.911 -0.027
C 0.816 -0.967 -1.251
C -0.410 -0.323 -1.427
O -0.959 -0.426 -2.661
C -2.200 0.220 -2.873
C -0.991 0.366 -0.361
C -0.335 0.418 0.862
H 2.498 -0.775 2.472
H 1.004 1.367 4.062
H 2.407 -1.410 0.101
H 1.247 -1.499 -2.086
H -2.120 1.295 -2.700
H -2.457 0.039 -3.911
H -2.976 -0.197 -2.227
H -1.944 0.859 -0.471
H -0.792 0.950 1.686

Product (Å), 51 kJ/mol from the start
C 1.707 -0.239 2.314
N 1.436 0.524 3.339
O 2.038 0.556 4.457
C 0.945 -0.226 1.079
C 1.472 -0.907 -0.029
C 0.809 -0.932 -1.240
C -0.411 -0.270 -1.385
O -0.988 -0.349 -2.609
C -2.229 0.308 -2.778
C -0.958 0.406 -0.296
C -0.284 0.417 0.921
H 2.562 -0.887 2.438
H 0.658 1.178 3.239
H 2.419 -1.421 0.069
H 1.217 -1.458 -2.091
H -2.136 1.381 -2.599
H -2.520 0.138 -3.809
H -2.988 -0.108 -2.114
H -1.907 0.914 -0.374
H -0.755 0.926 1.751

Changing bonds at start, saddle and product (Å; atoms numbered as listed): O3–H13 0.96, 1.29, 1.94; N2–H13 1.86, 1.13, 1.02